Isomers by computed energy, kcal/mol (gas phase, no zero-point energy; best shapes found)

isomer,energy
CCC(=N)[C@H]1C[C@@H](C)OP1,0.0
C=COPC(C)C(=N)CC,22.5 ± 0.7
C/C=[O+]/[P-]C(C)C(=N)CC,54.1 ± 2.1

isomer,energy
C[C@]1(O)C[C@H]2CO[C@@H]1N2,0.0
C[C@]1(O)C=CCO[C@@H]1N,4.1 ± 0.6
CC(=O)/C=C\COCN,15.3 ± 0.6
C[C@]12O[C@H]1CCO[C@@H]2N,16.1 ± 0.6
CC(O)(C=N)/C=C\CO,18.9 ± 0.6

isomer,energy
CSC(=O)CS,0.0
CSCC(=O)S,1.4 ± 0.4
CSCC(O)=S,3.8 ± 0.4
CS/C=C(\O)S,15.3 ± 0.4
CS/C=C(/O)S,18.4 ± 0.4

isomer,energy
O=C(S)CCO,0.0
OCCC(O)=S,4.0 ± 0.4
OC/C=C(/O)S,19.9 ± 0.4
OC1(S)CCO1,22.0 ± 0.4